Computed reactions, easiest found (electronic energies, gas phase; products apart; ±0.03 eV)

# N[SiH2]CC(=S)OC(=O)O
  C=C=S.N[SiH2]OC(=O)O   activation energy 1.29 eV, ΔE = -0.21 eV
  N[SiH2]C=C=S.O=C(O)O   activation energy 1.45 eV, ΔE = 0.57 eV
  N[SiH2]CC(O)=S.O=C=O   activation energy 1.62 eV, ΔE = -0.68 eV  (loss of carbon dioxide)
  N[Si@H]1CC(=S)O[C@H](O)O1   activation energy 1.69 eV, ΔE = -1.14 eV